Calculated relative energies of isomers, kcal/mol (gas phase, no zero-point energy; best shapes found; ±0.5 kcal/mol)

Cl/C=C1\CCOC1  0.0
C=C/C(=C\Cl)CO  6.3
OCC1=CCC1Cl  14.3
CC1OC/C1=C/Cl  17.8
C/C=C1\[C@H](O)[C@H]1Cl  26.9